[R]CN with nitrone (addition): calculated barriers against R (gas phase, electronic energies; relative to separate molecules; lowest routes found; from a machine-learned potential, ±0.6 kcal/mol)

R = methoxy: C=[N+](C)[O-].COCN → COC(N)CN(C)O

| R | barrier (kcal/mol) | reaction energy (kcal/mol) |
|---|---|---|
| chloromethyl | 45.5 | -22.1 |
| amino | 45.5 | -23.9 |
| H | 45.9 | -21.3 |
| ethyl | 46.8 | -21.4 |
| methoxy | 47.9 | -22.3 |